[1,3] hydrogen shift, calculated barrier and reaction energy (electronic energies, gas phase; closed-shell steps only)

(barrier, reaction energy; kcal/mol)
- CC(C)CC(=[NH2+])C(F)F → C[C+](C)CC(N)C(F)F: 36.4 ± 0.6, 23.2 ± 0.6
- CC(=[NH2+])O → CC(=N)[OH2+]: 62.0 ± 0.3, 46.7 ± 0.3
- CN/C=C/CCO → C/N=C/CCCO: 65.2 ± 0.5, -3.8 ± 0.5
- [NH2+]=C(O)CCO → N=C([OH2+])CCO: 62.2 ± 0.4, 47.5 ± 0.4
- C=C(O)N(C)/N=C(\C)CBr → C=C(O)N(C)N/C(C)=C\Br: 65.0 ± 0.7, 6.9 ± 0.7
- C/C(S)=N/N → C=C(S)NN: 67.8 ± 0.3, 15.3 ± 0.4
- CC1=CCC1/N=N/NO → CC1=CCC1N/N=N/O: 40.9 ± 0.6, -8.5 ± 0.6
- C=C1CC(C#N)=C1N → CC1=CC(C#N)=C1N: 89.5 ± 0.6, 29.8 ± 0.6
- CC(=[NH2+])B(O)O → C=C([NH3+])B(O)O: 82.7 ± 0.4, 11.7 ± 0.4
- CC(=[NH2+])[SiH3] → CC([NH3+])=[SiH2]: 85.7 ± 0.5, 27.7 ± 0.3
- CS(=O)(=O)CC(=[NH2+])CCl → C=S(=O)(O)CC(=[NH2+])CCl: 65.1 ± 0.6, 41.6 ± 0.7
- C=CC(C)C(=O)F → C=C/C(C)=C(\O)F: 75.9 ± 0.5, 17.5 ± 0.5
- [NH2+]=C(CO)Oc1ccccc1 → N=C(CO)[OH+]c1ccccc1: 63.1 ± 0.8, 42.5 ± 0.8
- C=C(SCN=N)C(C)=O → C=C(O)C(=C)SCN=N: 69.2 ± 0.6, 9.2 ± 0.6
- CC(=O)C(F)C=O → CC(=O)/C(F)=C\O: 65.2 ± 0.5, -3.4 ± 0.5